Calculated barriers (electronic energies, gas phase; relative to separate molecules; closed-shell steps only; from a machine-learned potential, ±0.9 kcal/mol)

From CONB(C)C.CPN(C)C=O

| product | barrier (kcal/mol) | kind |
|---|---|---|
| CC.CONB(C)N(C=O)PC | 98.7 |  |